Calculated reaction energies (gas phase, no zero-point energy; reactants and products apart; machine-learned potential, ±3 kJ/mol)

C[C@@H]1C[C@@:1]2(C=C[O:2]2)CS1 → CC1C/[C:1](=C\C=[O:2])CS1 (ring opening): broken C1–O2; reaction energy -99 kJ/mol

C[C@@H]1C[C@@:1]2(C=C[O:2]2)CS1 → CC1C/[C:1](=C/C=[O:2])CS1 (ring opening): broken C1–O2; reaction energy -100 kJ/mol

C[C@@H]1C[C@:1]2(CS1)[CH:2]=[CH:3][O:4]2 → CC1C[C:1](=[O:4])CS1.[CH:2]#[CH:3] (retro-[2+2] cycloaddition): broken C1–C2, C3–O4; reaction energy +58 kJ/mol

C[C@H]1SC[C@@:2]2([CH2:1]1)[CH:3]=C[O:4]2 → CC1SC[C:2]([CH2:3]C=[O:4])=[CH:1]1 (rearrangement): broken C1–H5, C2–O4; formed C3–H5; reaction energy -95 kJ/mol


N=C(F)[CH:2](/C=N\[CH3:1])[Cl:3] → N=C(F)/[CH:2]=C/N=[CH2:1].[ClH:3] (loss of hydrogen chloride): broken C1–H4, C2–Cl3; formed Cl3–H4; reaction energy +36 kJ/mol

C/N=C\[CH:1](Cl)[C:2](F)=[NH:3] → C/N=C\[CH2:1]Cl.F[C:2]#[N:3] (fragmentation): broken C1–C2, N3–H4; formed C1–H4; reaction energy +141 kJ/mol


ClC1C=N[NH:3]C1.SC1(Cl)[CH2:1][O:2]1 → S[C@@](Cl)([CH2:1][N:3]1C[C@H](Cl)C=N1)[OH:2] (two become one): broken C1–O2, N3–H4; formed C1–N3, O2–H4; reaction energy -163 kJ/mol